C=C/C=C/C(=C)C with 9 partners: lowest computed barriers found (gas phase, no zero-point energy; relative to separate molecules; ±0.6 kcal/mol)

| partner | products | barrier (kcal/mol) | reaction energy (kcal/mol) |
|---|---|---|---|
| formonitrile oxide | C=C(C)/C=C/C1CC=NO1 | 12 | -42 |
| vinyl alcohol | C=CCC(CC=O)C(=C)C | 33 | -22 |
| hydrazoic acid | C=C/C=C/C1(C)CNN=N1 | 28 | -20 |
| hydrogen sulfide | C=CC(S)C=C(C)C | 33 | -13 |
| formic acid | C=C/C=C/C(C)(C)OC=O | 37 | -11 |
| phosphaethene | C=C(C)C1C=CCPC1 | 10 | -39 |
| ozone | C=C(C)/C=C/C1COOO1 | 3 | -52 |
| hydrazine | C=C(C)C/C=C\CNN | 35 | -9 |
| methyl vinyl ether | C=C[C@@H]1C=C(C)CC[C@H]1OC | 31 | -35 |